Calculated reactions, lowest barriers found (gas phase, electronic energies; reactants and products apart; closed-shell steps only; machine-learned potential)

**CCC12C[B-]13C[N+]32C**

| product | barrier (kcal/mol) | reaction energy (kcal/mol) |
|---|---|---|
| C=C(CC)B1CN1C | 12 ± 1 | -50 ± 1 |
| C=BC/C(CC)=N\C | 15 ± 1 | -29 ± 1 |

**Cn1cccc1O.N=c1ccsn1F**

| product | barrier (kcal/mol) | reaction energy (kcal/mol) |
|---|---|---|
| CN1C=C[C@@H]([C@@H]2CC(=N)N(F)S2)C1=O | 17 ± 1 | -34 ± 1 |

**C=C(OC)N(CC)CO**

| product | barrier (kcal/mol) | reaction energy (kcal/mol) |
|---|---|---|
| C=O.CC/N=C(\C)OC | 44 ± 1 | +6 ± 1 |
| C=C(NCC)OC.C=O | 47 ± 1 | +17 ± 1 |
| C=C.CO/C(C)=N\CO | 52 ± 1 | +15 ± 1 |
| C=C.CO/C(C)=N/CO | 58 ± 1 | +11 ± 1 |
| CCC(=O)N(CC)CO | 68 ± 1 | -36 ± 1 |

**C=CC1(C)CP1.N=CCC(O)F**

| product | barrier (kcal/mol) | reaction energy (kcal/mol) |
|---|---|---|
| C[C@@]1(CCN/C=C\[C@@H](O)F)CP1 | 46 ± 1 | -15 ± 1 |

**COC(F)=C=C(F)F**

| product | barrier (kcal/mol) | reaction energy (kcal/mol) |
|---|---|---|
| C=[O+][C-](F)C=C(F)F | 46 ± 1 | +30 ± 2 |
| CC(C(=O)F)=C(F)F | 57 ± 1 | -52 ± 1 |
| COC(F)(F)C#CF | 58 ± 1 | +8 ± 1 |
| C=O.FC#CC(F)F | 60 ± 1 | +30 ± 1 |

**C[C@@H]1C(=C=O)C[C@]1(C)F**

| product | barrier (kcal/mol) | reaction energy (kcal/mol) |
|---|---|---|
| C=CC(C)(F)CC#CO | 60 ± 1 | +27 ± 1 |
| CC1=CC(=C=O)C1C.F | 64 ± 1 | +19 ± 1 |
| C=C1CC(=C=O)C1C.F | 64 ± 1 | +20 ± 1 |

**C=C(Cl)[C@@H]1C[C@H]1N**

| product | barrier (kcal/mol) | reaction energy (kcal/mol) |
|---|---|---|
| C/C(Cl)=C\CC=N | 48 ± 2 | -11 ± 1 |
| C/C(Cl)=C\C=C\N | 53 ± 1 | -15 ± 1 |
| C=C(Cl)C(C)C=N | 88 ± 1 | -10 ± 1 |

**CCC(O)(C=O)/C(C)=N\C**

| product | barrier (kcal/mol) | reaction energy (kcal/mol) |
|---|---|---|
| C=N/C(C)=C(\O)CC.C=O | 57 ± 1 | +19 ± 1 |
| C/N=C(C)\C(O)=C\O.C=C | 62 ± 1 | +30 ± 1 |
| C=N/C(C)=C(/C=O)CC.O | 74 ± 1 | +7 ± 1 |

**C=CCC(Cl)N(N)C(=O)F**

| product | barrier (kcal/mol) | reaction energy (kcal/mol) |
|---|---|---|
| O=C(F)N1NCCCC1Cl | 67 ± 1 | -16 ± 1 |
| C=CC[C-](Cl)N([NH3+])C(=O)F | 71 ± 1 | +70 ± 1 |
| C=CC[C@@H](Cl)N1N[C@@]1(O)F | 82 ± 1 | +34 ± 1 |
| C[C@@H]1C[C@@H](Cl)N(C(=O)F)N1 | 84 ± 1 | -12 ± 1 |
| O=C(F)N[C@@H](Cl)C[C@H]1CN1 | 88 ± 2 | -14 ± 1 |

**C=C(Cl)C#CCC**

| product | barrier (kcal/mol) | reaction energy (kcal/mol) |
|---|---|---|
| C=C=C=C(Cl)CC | 62 ± 1 | +8 ± 1 |
| C=C=C=C=CC.Cl | 65 ± 1 | +33 ± 1 |
| C#CC#CCC.Cl | 68 ± 1 | +27 ± 1 |
| CC=C=C=C(C)Cl | 69 ± 1 | +6 ± 1 |
| CC(Cl)=C=C1CC1 | 78 ± 1 | +17 ± 1 |

**COCC1=C(C)CCCN1C**

| product | barrier (kcal/mol) | reaction energy (kcal/mol) |
|---|---|---|
| C=C1C(C)CCCN1C.C=O | 49 ± 1 | +7 ± 1 |
| CO/C=C1\[C-](C)CCC[NH+]1C | 77 ± 1 | +62 ± 1 |

**C=C1CCC1O.CC(O)([SiH3])Cl**

| product | barrier (kcal/mol) | reaction energy (kcal/mol) |
|---|---|---|
| C=C1CC[C@@H]1O[SiH2][C@](C)(O)Cl.[H][H] | 36 ± 1 | -19 ± 1 |
| C[C@@]1(O[C@](C)([SiH3])Cl)CC[C@H]1O | 46 ± 1 | -20 ± 1 |